Calculated reactions, lowest barriers found (gas phase, electronic energies; from a machine-learned potential, ±0.7 kcal/mol)

Start: CC#CC1COCNC1=O

| product | barrier (kcal/mol) | reaction energy (kcal/mol) | kind |
|---|---|---|---|
| CC#CC1COCN=C1O | 44.5 | 6.8 | [1,3] hydrogen shift |
| CC#CC1=C(O)NCOC1 | 65.1 | 10.3 | [1,3] hydrogen shift |
| C=NC(=O)C(C#CC)CO | 68.6 | 18.2 |  |
| CC=C=CCOCN=C=O | 72.6 | 11.9 |  |
| CC#CC(=C=O)COCN | 75.4 | 30.4 |  |